Lowest calculated barriers found (gas phase, no zero-point energy; products apart, ions in contact; ±0.03 eV)

reaction, barrier, reaction energy (eV)
ClC1=N[C@]2(Cl)NO[C@H]1N2 >> Clc1c[nH]c(Cl)n1.N=O  0.88  0.24
ClC1=N[C@]2(Cl)NO[C@H]1N2 >> N#CC1[NH+]=C(Cl)NO1.[Cl-]  1.78  1.71
ClC1=N[C@]2(Cl)NO[C@H]1N2 >> Cl/C=N/C1(Cl)N=CON1  2.34  -0.42
ClC1=N[C@]2(Cl)NO[C@H]1N2 >> NC1ON=C(Cl)N=C1Cl  2.64  -0.56
O[C@H](S)/C=C1\C[C@@H]1Cl >> O.S=C/C=C1\CC1Cl  1.79  0.32
O[C@H](S)/C=C1\C[C@@H]1Cl >> O=C/C=C1\CC1Cl.S  1.86  0.38
O[C@H](S)/C=C1\C[C@@H]1Cl >> O/C=C/C1=CC1Cl.S  2.19  0.89
O[C@H](S)/C=C1\C[C@@H]1Cl >> O[C@@H]1S[C@H]1[C@H]1C[C@@H]1Cl  2.41  -0.65
O[C@H](S)/C=C1\C[C@@H]1Cl >> O.S/C=C/C1=CC1Cl  2.99  0.66
C=CC(=C)C(C)C(=O)F >> CC(C(=O)F)C1=CCC1  1.92  0.34
C=CC(=C)C(C)C(=O)F >> C=CC(=C)C(C)=C=O.F  2.77  1.23
C=CC(=C)C(C)C(=O)F >> C=C=CCO/C(F)=C/C  3.02  2.03
C=CC(=C)C(C)C(=O)F >> C=C/C(=C/C)CF.[C-]#[O+]  3.20  0.87
C=CC(=C)C(C)C(=O)F >> C=CC(=C)/C(C)=C(/O)F  3.41  0.96
C=CC(=C)C(C)C(=O)F >> C[C@H]1C2=CC[C@@]1(F)OC2  3.61  2.55
C=CC(=C)C(C)C(=O)F >> C[C@H]1C2=CCO[C@@]1(F)C2  3.85  3.07
C=CC(=C)C(C)C(=O)F >> C[C@H]1C2=CCO[C@]1(F)C2  3.95  3.12
C=CC(=C)C(C)C(=O)F >> C=CC(=C)C(C)F.[C-]#[O+]  3.96  0.74